Easiest reactions found, calculated (electronic energies, gas phase; reactants and products apart; closed-shell steps only; ±2 kJ/mol)

reaction, reaction energy, barrier (kJ/mol)
N#CN(S)C(O)O -> N=C=NS.O=CO | 18 | 127
N#CN(S)C(O)O -> N#C/[N+]([S-])=C\O.O | 126 | 157
N#CN(S)C(O)O -> N#CNS.O=CO | 4 | 168
N#CN(S)C(O)O -> N#CN(S)C=O.O | 17 | 186
N#CN(S)C(O)O -> N=C=[N+]([S-])C(O)O | 85 | 255
CC(O)/C(=C\N)NN -> CC(O)/C(CN)=N\N | -48 | 226
CC(O)/C(=C\N)NN -> C.N=C/C(=C/O)NN | 40 | 276
CC(O)/C(=C\N)NN -> CC=O.N/C=C/NN | 66 | 393
CC(C)=CCF.O=C(O)C1=NC1 -> CC(C)(/C=C/F)C1(C(=O)O)CN1 | -150 | 90
CC(C)=CCF.O=C(O)C1=NC1 -> CC(C)(/C=C/F)C(O)(O)C1=NC1 | -14 | 178
CP(Cl)NS.P[SiH]1CC1 -> CPN(S)[Si]1(P)CC1.Cl | -6 | 107
CP(Cl)NS.P[SiH]1CC1 -> CC[SiH](P)N(S)P(C)Cl | -234 | 139
CP(Cl)NS.P[SiH]1CC1 -> CP(Cl)NS[Si]1(P)CC1.[H][H] | -42 | 183